Calculated reactions, lowest barriers found (gas phase, no zero-point energy; reactants and products apart; closed-shell steps only; machine-learned potential, ±0.7 kcal/mol)

product, reaction energy, barrier (kcal/mol)

From CC1(C)NN1.N=C=C(Cl)CO
C=O.CC1(C)NN1.N=C=CCl	21.3	48.3  (loss of formaldehyde)
CC1(C)NN1.N=CC1(Cl)CO1	1.0	69.4

From CC1=C[C@@](N)(O)[C@@H]2[C@@H](S)[C@H]12
CC1=CC(=N)[C@@H]2[C@@H](S)[C@H]12.O	7.8	49.7  (loss of water)
CC1=C[C@@](N)(O)[C@H](C=S)C1	-6.9	61.0
CC1=C[C@@](N)(O)C[C@@H]1C=S	-7.6	66.0

From C/C=C1\NCCN(C)N1C
C=NCCN/C(CC)=N/C	-21.0	44.0
CCC1=NCCN(C)N1C	-11.8	50.8  ([1,3] hydrogen shift)
C=N/C(=C/C)NCCNC	-7.7	70.0